Loss of carbon dioxide, calculated barrier and reaction energy (gas phase, electronic energies; products apart, ions in contact; closed-shell steps only; ±0.6 kcal/mol)

barrier, reaction energy in kcal/mol
C=C=C(C=C)C(=O)O → C=CC#CC.O=C=O: 44, -7
C=C=C(C=C)C(=O)O → C=C=CC=C.O=C=O: 67, -5
COc1noc(=O)n1Cl → Cl/N=C1/NCO1.O=C=O: 65, -27
C[C@H](F)[C@@H]1COC(=O)N1 → CC(=N)C(C)F.O=C=O: 84, 1
[NH+]#CN(CC(=O)O)[N+](=O)[O-] → CN(C#[NH+])[N+](=O)[O-].O=C=O: 76, -11
[BH3-]/[O+]=C(C)\C=C\CC(=O)O → O=C=O.[BH3-]/[O+]=C(/C)CC=C: 48, -2
CN1C(=O)OCN1CO → O=C=O.[CH]N(CO)NC: 84, 38
C=C=C(C=C)C(=O)O → C=C=C=CC.O=C=O: 54, 3